Calculated reaction path (gas phase, no zero-point energy; ±0.6 kcal/mol)

C[C@H](C=N)[C@@](C)(N)O → CC(=O)C(C)C=N.N (loss of ammonia)

20
reactant, positions in Å
C -1.504 -1.069 0.655
C -0.040 -0.695 0.446
C 0.511 -0.024 1.673
N 1.597 -0.298 2.280
C 0.167 0.180 -0.815
C -0.637 1.470 -0.781
N 1.597 0.376 -0.982
O -0.291 -0.521 -1.956
H -1.938 -1.431 -0.275
H -2.085 -0.212 0.995
H -1.590 -1.849 1.410
H 0.548 -1.600 0.266
H -0.083 0.795 2.079
H 2.065 -1.081 1.821
H -0.417 2.044 -1.680
H -1.706 1.267 -0.762
H -0.371 2.069 0.088
H 2.021 0.745 -0.141
H 1.763 1.041 -1.728
H 0.388 -1.175 -2.151

20
transition state, 40.2 kcal/mol above the reactant
C -1.556 -1.061 0.755
C -0.102 -0.680 0.497
C 0.484 0.087 1.643
N 1.555 -0.182 2.282
C 0.000 0.077 -0.849
C -0.690 1.431 -0.864
N 1.521 0.263 -1.172
O -0.275 -0.709 -1.917
H -1.970 -1.515 -0.143
H -2.153 -0.185 1.013
H -1.626 -1.768 1.579
H 0.481 -1.595 0.354
H -0.056 0.981 1.956
H 1.962 -1.051 1.928
H -0.502 1.907 -1.826
H -1.763 1.276 -0.783
H -0.365 2.092 -0.060
H 2.176 -0.064 -0.472
H 1.770 1.196 -1.480
H 1.103 -0.466 -2.001

20
product, +4.5 kcal/mol relative to the reactant
C -1.954 -1.082 0.931
C -0.556 -0.981 0.311
C 0.396 -0.306 1.260
N 1.494 -0.776 1.697
C -0.619 -0.243 -1.025
C -0.953 1.224 -1.016
N 2.471 1.271 -0.703
O -0.384 -0.839 -2.054
H -2.658 -1.513 0.221
H -2.325 -0.103 1.231
H -1.925 -1.716 1.816
H -0.180 -1.980 0.081
H 0.110 0.690 1.601
H 1.656 -1.707 1.311
H -1.299 1.520 -2.001
H -1.697 1.474 -0.262
H -0.029 1.759 -0.787
H 2.770 0.920 0.198
H 3.172 1.928 -1.018
H 2.501 0.488 -1.344

Changing bonds at start, saddle and product (Å; atoms numbered as listed): C5–N7 1.45, 1.56, 3.46; O8–H20 0.96, 1.40, 3.25; N7–H20 2.29, 1.18, 1.01